Computed reactions, easiest found (gas phase, electronic energies; relative to the pair in contact; products in contact)

Start: C=[N+]([O-])[O-].CO/C=C\C#N

| product | reaction energy (eV) | barrier (eV) |
|---|---|---|
| CC[N+](=O)[O-].N#C/C=C\[O-] | -1.34 ± 0.03 | 1.10 ± 0.03 |
| C=[N+]([O-])OC.N#C/C=C\[O-] | 0.00 ± 0.03 | 2.75 ± 0.03 |
| C=[N+]([O-])O.N#CC=C=O.[CH3-] | 2.75 ± 0.09 | 3.13 ± 0.09 |